Computed reactant, transition state and product (gas phase, electronic energies; ±0.5 kcal/mol)

CCB(C=O)OC → CCBOC.[C-]#[O+] (loss of carbon monoxide)

Start (Å)
C -0.16 -1.97 -1.22
C 0.52 -1.42 0.03
B 0.22 0.08 0.37
C 0.93 0.73 1.67
O 1.15 1.92 1.79
O -0.59 0.78 -0.43
C -0.95 2.15 -0.21
H 0.13 -1.39 -2.10
H -1.24 -1.91 -1.13
H 0.11 -3.01 -1.40
H 1.61 -1.54 -0.04
H 0.25 -2.02 0.91
H 1.27 0.04 2.47
H -1.77 2.37 -0.88
H -0.11 2.80 -0.42
H -1.27 2.31 0.82

Saddle point (Å), 24.8 kcal/mol above the start
C -0.12 -1.95 -1.13
C 0.77 -1.33 -0.06
B 0.32 0.15 0.30
C 1.21 0.96 1.21
O 1.94 1.54 1.91
O -0.76 0.73 -0.34
C -1.15 2.04 0.02
H -0.08 -1.37 -2.06
H -1.16 -1.97 -0.82
H 0.19 -2.97 -1.36
H 1.81 -1.33 -0.40
H 0.75 -1.96 0.84
H 0.15 0.26 1.79
H -1.92 2.36 -0.67
H -0.30 2.74 -0.05
H -1.54 2.06 1.04

Product (Å), -0.5 kcal/mol from the start
C -0.30 -2.14 -1.07
C 0.48 -1.39 0.02
B -0.27 -0.09 0.49
C 2.41 1.45 1.55
O 3.37 2.03 1.71
O -0.46 0.88 -0.42
C -1.13 2.08 -0.08
H -0.48 -1.49 -1.93
H -1.27 -2.48 -0.70
H 0.24 -3.02 -1.42
H 1.46 -1.10 -0.38
H 0.68 -2.06 0.86
H -0.71 0.06 1.60
H -1.95 2.24 -0.79
H -0.43 2.91 -0.17
H -1.53 2.04 0.93

Bond lengths, start to saddle to product (Å; atoms in order): B3–C4 1.61, 1.51, 3.27; C4–H13 1.11, 1.40, 3.41; B3–H13 2.35, 1.51, 1.20


F[C@H]1[C@@H]2CN12 → C=N/C=C/F

Start (Å)
F 0.51 -1.65 -1.40
C 0.20 -0.94 -0.29
C 0.65 0.44 -0.20
C -0.42 0.85 0.70
N -0.79 0.09 -0.52
H 0.12 -1.58 0.58
H 1.27 1.01 -0.88
H -0.76 1.87 0.68
H -0.52 0.34 1.66

Saddle point (Å), 37.2 kcal/mol above the start
F -1.45 -1.92 -0.52
C -0.63 -0.88 -0.65
C -0.01 -0.31 0.44
C 0.54 1.17 0.15
N 1.35 0.09 0.06
H -0.35 -0.65 -1.67
H -0.33 -0.49 1.45
H 0.29 1.63 1.11
H 0.32 1.79 -0.73

Product (Å), -19.6 kcal/mol from the start
F -1.68 -1.97 0.00
C -0.83 -0.98 -0.31
C 0.17 -0.65 0.50
C 0.67 1.48 -0.18
N 1.11 0.34 0.17
H -1.03 -0.54 -1.27
H 0.35 -1.21 1.41
H -0.40 1.73 -0.17
H 1.37 2.24 -0.50

Bond lengths, start to saddle to product (Å; atoms in order): C2–N5 1.45, 2.32, 2.40; C3–C4 1.46, 1.60, 2.29


O[C@@]1(F)C[C@]1(O)F → F.O=C1CC1(O)F (loss of hydrogen fluoride)

Start (Å)
O 0.13 -1.76 0.17
C -0.42 -0.53 0.36
F -1.72 -0.58 0.74
C 0.43 0.53 1.01
C 0.01 0.67 -0.43
O 0.97 0.60 -1.39
F -0.95 1.59 -0.70
H -0.28 -2.17 -0.59
H 1.46 0.28 1.19
H -0.07 1.17 1.71
H 0.58 0.24 -2.19

Saddle point (Å), 53.7 kcal/mol above the start
O 0.09 -1.86 -0.06
C -0.08 -0.62 0.16
F -1.77 -0.90 0.52
C 0.50 0.47 0.97
C 0.11 0.70 -0.49
O 1.12 0.83 -1.39
F -0.94 1.50 -0.72
H -1.14 -1.83 0.21
H 1.55 0.41 1.23
H -0.16 0.95 1.68
H 0.87 0.40 -2.21

Product (Å), 12.2 kcal/mol from the start
O -1.17 -1.11 -0.53
C -0.40 -0.23 -0.27
F -1.56 -2.41 1.78
C 0.42 0.45 0.76
C 0.42 0.92 -0.70
O 1.58 0.75 -1.39
F -0.20 2.10 -0.96
H -1.51 -2.05 0.92
H 1.31 -0.04 1.13
H -0.11 1.08 1.46
H 1.36 0.58 -2.32

Bond lengths, start to saddle to product (Å; atoms in order): O1–H8 0.96, 1.26, 1.76; C2–F3 1.36, 1.75, 3.21; F3–H8 2.52, 1.17, 0.93